Partners for C=NCOC(C)=O: lowest calculated barriers found (gas phase, electronic energies; reactants and products apart; closed-shell steps only; ±0.7 kcal/mol)

barrier and reaction energy in kcal/mol
methylenetrimethylphosphorane → C=NCOC(=C)OP(C)(C)(C)C   14   -1
methanethiol → CSCNCOC(C)=O   32   -19
methylamine → C=NCO.CNC(C)=O   35   -2
methyl vinyl ether → COC(C)C/N=C\OC(C)=O   35   -26
ammonia → CC1(N)OCNCO1   37   -4
imidazole → CC(=O)O/C=N\CC1CNC=N1   39   -8
pyrrole → CC(=O)O/C=N\CC1CC=CN1   40   -6
hydroxylamine → C=NCO.CC(=O)NO   42   2
methanol → C=NCO.COC(C)=O   43   -1